Lowest calculated barriers found (gas phase, electronic energies; reactants and products apart; closed-shell steps only; from a machine-learned potential)

Start: C1CC[SiH2]C1.NC1=NOC1=O

| product | barrier (kcal/mol) | reaction energy (kcal/mol) | kind |
|---|---|---|---|
| N/C(C=O)=N/O[SiH]1CCCC1 | 27.0 ± 0.8 | -49.0 ± 0.8 |  |

Start: C=C[C@@H]1S[C@@H]1CO

| product | barrier (kcal/mol) | reaction energy (kcal/mol) | kind |
|---|---|---|---|
| C=CCC(=S)CO | 56.4 ± 0.5 | -0.7 ± 0.5 |  |

Start: N/C(=C/F)CS.NNOC1CC1

| product | barrier (kcal/mol) | reaction energy (kcal/mol) | kind |
|---|---|---|---|
| N=C(CF)CS.N=N.OC1CC1 | 38.6 ± 0.8 | -14.9 ± 0.8 |  |
| N[C@@H](CS)[C@H](F)N(N)OC1CC1 | 55.8 ± 0.9 | -22.0 ± 0.8 | addition |

Start: S=c1cc(Cl)[nH]o1

| product | barrier (kcal/mol) | reaction energy (kcal/mol) | kind |
|---|---|---|---|
| N=C(Cl)/C=C1\OS1 | 28.9 ± 0.6 | 13.9 ± 0.5 | [1,5] shift of a group |
| N=C(Cl)C1SC1=O | 32.1 ± 2.1 | -20.9 ± 0.5 | [3,3] sigmatropic shift |
| O/N=C(/Cl)C=C=S | 54.7 ± 0.5 | 18.1 ± 0.5 |  |
| Sc1cc(Cl)no1 | 80.6 ± 0.6 | -8.4 ± 0.5 | [1,5] hydrogen shift |

Start: CCO[C@@]1(N)CC[C@@H]1C

| product | barrier (kcal/mol) | reaction energy (kcal/mol) | kind |
|---|---|---|---|
| CC1CCC1=N.CCO | 57.8 ± 0.6 | 17.4 ± 0.6 | loss of ethanol |

Start: C=C(Cl)[C@@](C)(C=O)[C@H]1C[C@@H]1C

| product | barrier (kcal/mol) | reaction energy (kcal/mol) | kind |
|---|---|---|---|
| C=C(Cl)/C(C)=C/O.CC1C=C1 | 71.0 ± 0.8 | 54.1 ± 0.8 |  |
| C=C(Cl)[C@H](C)[C@H]1C[C@@H]1C.[C-]#[O+] | 75.5 ± 0.8 | -1.7 ± 0.8 | loss of carbon monoxide |
| C=C(Cl)C(=C)[C@H]1C[C@@H]1C.C=O | 79.3 ± 0.9 | 26.9 ± 0.8 | loss of formaldehyde |
| C=C(Cl)C(C)(C=O)/C(C)=C\C | 80.2 ± 2.2 | -4.3 ± 0.8 |  |

Start: N#CCNC(=O)C(N)CO

| product | barrier (kcal/mol) | reaction energy (kcal/mol) | kind |
|---|---|---|---|
| N#CC/N=C(/O)C(N)CO | 51.7 ± 0.7 | 17.4 ± 0.7 | [1,3] hydrogen shift |
| N#CCN[C@@]1(O)OC[C@@H]1N | 54.9 ± 0.7 | 27.2 ± 0.7 |  |
| C=C(N)C(=O)NCC#N.O | 71.2 ± 0.7 | 9.6 ± 0.7 | loss of water |
| N#CCN=C=O.NCCO | 91.8 ± 0.7 | 25.4 ± 0.7 |  |
| C=O.N#CCNC(=O)CN | 96.4 ± 0.7 | 22.8 ± 0.7 | loss of formaldehyde |

Start: C=C=C(N=C)/C(C)=C(\F)CC

| product | barrier (kcal/mol) | reaction energy (kcal/mol) | kind |
|---|---|---|---|
| C#CC(=N\C)/C(C)=C(\F)CC | 38.8 ± 0.8 | -2.8 ± 0.8 | [1,5] hydrogen shift |